Lowest calculated barriers found (electronic energies, gas phase; products apart, ions in contact; closed-shell steps only; machine-learned potential, ±0.7 kcal/mol)

COC1=CNCCC1=O

| product | reaction energy (kcal/mol) | barrier (kcal/mol) |
|---|---|---|
| COC1=C[NH2+]CC=C1[O-] | +49.0 | 63.1 |
| COC1=CNCC=C1O | +13.3 | 66.5 |
| C=N/C=C(/OC)C(=C)O | +23.9 | 68.7 |
| C=C.COC(=C=O)C=N | +54.6 | 74.1 |
| COC1C=[NH+]CC=C1[O-] | +45.8 | 83.3 |
| C=CC(=O)C(C=N)OC | +21.1 | 93.0 |
| C=N/C=C(/OC)C(C)=O | +21.9 | 105.7 |

CSNC(C)C

| product | reaction energy (kcal/mol) | barrier (kcal/mol) |
|---|---|---|
| C=S.CC(C)N | +17.9 | 53.6 |
| C=CC.CSN | +21.0 | 76.6 |

CN(O/C(O)=C\N)C(O)=S

| product | reaction energy (kcal/mol) | barrier (kcal/mol) |
|---|---|---|
| C/N=C(/O)[S-].[NH2+]=CC(=O)O | -17.1 | 11.7 |
| C/N=C(/O)SC(N)C(=O)O | -55.7 | 13.6 |
| C/N=C(\O)SC(N)C(=O)O | -53.5 | 14.9 |
| CN(O/C(O)=C\N)C(=O)S | -2.8 | 28.7 |
| CN1OC(=O)[C@@H](N)[C@]1(O)S | -20.5 | 44.5 |
| CN1O/C(=C\N)OC1(O)S | +10.6 | 45.6 |

CCC(=S)C(=O)SC(C)P

| product | reaction energy (kcal/mol) | barrier (kcal/mol) |
|---|---|---|
| C=CP.CCC(=S)C(O)=S | +28.1 | 56.6 |
| CC=P.CCC(=S)C(=O)S | +23.8 | 66.9 |
| CC1PS1.CCC(=S)C=O | +13.7 | 69.0 |
| CCC(=S)[C@@H]1OP[C@H](C)S1 | -9.3 | 74.2 |